Easiest reactions found, calculated (gas phase, no zero-point energy; reactants and products apart; closed-shell steps only; from a machine-learned potential)

reaction, barrier, reaction energy (kJ/mol)
CSCCN=O.S=C=CC(=S)Br -> CSCC[N-]Oc1cc(Br)s[s+]1 | 84 ± 9 | -28 ± 4
CSCCN=O.S=C=CC(=S)Br -> CSC/C=N/OSC(Br)C=C=S | 145 ± 4 | -56 ± 4
CSCCN=O.S=C=CC(=S)Br -> CSCCC(=S)C(N=O)C(=S)Br | 169 ± 4 | -70 ± 4
CSCCN=O.S=C=CC(=S)Br -> O=NCCSCC(=S)/C=C(\S)Br | 181 ± 4 | -100 ± 4
O=C1CCC(O)(O)O1 -> O=C(O)CCC(=O)O | 154 ± 1 | -42 ± 1
O=C1CCC(O)(O)O1 -> O.O=C1CCC(=O)O1 | 183 ± 1 | 17 ± 1
O=C1CCC(O)(O)O1 -> OC1=CCC(O)(O)O1 | 340 ± 1 | 104 ± 1
O=C1CCC(O)(O)O1 -> CCC(=O)OC(=O)O | 345 ± 1 | -2 ± 1
O=C=NC#CC(P)Cl -> O=C=NC1=[C-]C(Cl)[PH2+]1 | 184 ± 2 | 177 ± 2
O=C=NC#CC(P)Cl -> Cl.O=C=NC#CC=P | 196 ± 3 | 40 ± 2
O=C=NC#CC(P)Cl -> O=C(Cl)N=C=C=CP | 199 ± 2 | 39 ± 2
O=C=NC#CC(P)Cl -> O=C=NC(Cl)=C=CP | 212 ± 2 | -25 ± 2
O=C=NC#CC(P)Cl -> O=CN=C=C1PC1Cl | 216 ± 2 | 37 ± 2
C[C@H]1C[C@](O)(C=O)C1 -> C[C@@H]1CC(=O)[C@H](O)C1 | 133 ± 1 | -88 ± 1
C[C@H]1C[C@](O)(C=O)C1 -> CC(C)CC(O)=C=O | 231 ± 2 | 44 ± 1
C[C@H]1C[C@](O)(C=O)C1 -> CC1CC(=O)C1.[C-]#[O+].[H][H] | 289 ± 2 | 108 ± 1
C[C@H]1C[C@](O)(C=O)C1 -> CC1C=C(C=O)C1.O | 318 ± 1 | 81 ± 1
C[C@H]1C[C@](O)(C=O)C1 -> CC(C)CC(=O)C=O | 335 ± 1 | -38 ± 1
COC(C)(S)OCF -> CC(=S)OCF.CO | 154 ± 2 | 35 ± 2
COC(C)(S)OCF -> COC(C)=S.OCF | 177 ± 2 | 19 ± 2
COC(C)(S)OCF -> C=C(OC)OCF.S | 188 ± 2 | 97 ± 2
COC(C)(S)OCF -> C=C(S)OC.OCF | 217 ± 2 | 94 ± 2
COC(C)(S)OCF -> C=C(S)OCF.CO | 300 ± 2 | 99 ± 2
COC(C)(S)OCF -> C.COC(=S)OCF | 334 ± 2 | 4 ± 2
C/C(=C\F)ON.S=C=C1CS1 -> C=C(ON)C(F)/C(S)=C1\CS1 | 41 ± 3 | -131 ± 3
NCC1(N=S)C=CNC1 -> C=N.S/N=C1/C=CNC1 | 66 ± 9 | -8 ± 9
NCC1(N=S)C=CNC1 -> NC[C@@]12CN=C[C@@H]1N2S | 84 ± 9 | -15 ± 9
NCC1(N=S)C=CNC1 -> C1=CC2(CN1)CNSN2 | 157 ± 9 | -85 ± 9
NCC1(N=S)C=CNC1 -> NCC1([NH+]=S)C=C[N-]C1 | 184 ± 9 | 39 ± 9
NCC1(N=S)C=CNC1 -> C=N.S=NC1=CCNC1 | 223 ± 9 | 99 ± 9
C=C[C@@H]1NOCO[C@H]1S -> C=CC(C=S)NOCO | 186 ± 3 | 44 ± 3